[R]NC(=S)NC(F)(F)F: calculated barriers against R (gas phase, no zero-point energy; products apart; lowest routes found; ±0.8 kcal/mol)

R = 2-furyl: FC(F)(F)NC(=S)Nc1ccco1 → NC(F)(F)F.S=C=Nc1ccco1

R,barrier / kcal/mol,reaction energy / kcal/mol
propargyl,52.1,+15.6
trimethylsilyl,54.2,+3.4
2-thienyl,47.2,+11.4
H,54.3,+14.5
2-furyl,50.8,+11.4